Calculated reactions, lowest barriers found (gas phase, electronic energies; products apart; from a machine-learned potential, ±0.6 kcal/mol)

Start: COCC1(F)CSCS1

| product | barrier (kcal/mol) | reaction energy (kcal/mol) |
|---|---|---|
| COCC1=CSCS1.F | 49.1 | 10.9 |
| CO/C=C1\CSCS1.F | 53.2 | 11.4 |
| CO/C=C1/CSCS1.F | 53.2 | 10.5 |
| COC/C(F)=C\SCS | 73.9 | 21.7 |
| COCC(=S)CSCF | 74.5 | 17.0 |
| COC/C(F)=C/SCS | 74.8 | 20.9 |